Computed reactions, easiest found (electronic energies, gas phase; relative to separate molecules; products apart, ions in contact; closed-shell steps only; machine-learned potential)

Start: CC1=CCC(C)=C1C

| product | reaction energy (kJ/mol) | barrier (kJ/mol) |
|---|---|---|
| CC1=C(C)C(C)C=C1 | 11 ± 1 | 133 ± 1 |
| C=C1CCC(C)=C1C | 3 ± 1 | 325 ± 1 |

Start: CC(=S)/N=C\Br.NC1(CS)CN1

| product | reaction energy (kJ/mol) | barrier (kJ/mol) |
|---|---|---|
| C/C([S-])=N/[C@@H](Br)[NH2+][C@]1(CS)CN1 | -32 ± 4 | 46 ± 4 |

Start: CCON=C=C=NOC[SiH3]

| product | reaction energy (kJ/mol) | barrier (kJ/mol) |
|---|---|---|
| CCO/N=C/C#N.O=C[SiH3] | -251 ± 3 | 52 ± 3 |
| CCO[N+]#CC#N.[O-]C[SiH3] | 52 ± 9 | 75 ± 9 |
| CCO/N=C(\C#N)OC[SiH3] | -317 ± 3 | 80 ± 9 |
| CC=O.N#C/C=N\OC[SiH3] | -278 ± 3 | 92 ± 3 |

Start: C/C(N)=C(/C)C=C(S)S

| product | reaction energy (kJ/mol) | barrier (kJ/mol) |
|---|---|---|
| C[C@@H]1[C@@H](C(=S)S)[C@]1(C)N | 13 ± 3 | 90 ± 3 |
| CC1=CC(S)(S)C1(C)N | 41 ± 3 | 136 ± 3 |
| C=C(N)/C(C)=C\C(S)S | 22 ± 3 | 166 ± 3 |
| C/C(=C\C(=S)S)C(C)N | -2 ± 3 | 178 ± 3 |
| C/C(N)=C(/C)C=C=S.S | 89 ± 3 | 188 ± 3 |
| C/C(N)=C(/C)[C@@H]1S[C@@H]1S | 15 ± 3 | 200 ± 3 |
| C/C(N)=C(/C)CC(=S)S | -22 ± 3 | 219 ± 3 |

Start: CC(Cl)C(=O)/N=N\CF

| product | reaction energy (kJ/mol) | barrier (kJ/mol) |
|---|---|---|
| CC(Cl)/C(O)=N/N=C/F | -85 ± 3 | 135 ± 3 |

Start: C/C=C(\Cl)CO.NC(S)=C=CCN1OS1

| product | reaction energy (kJ/mol) | barrier (kJ/mol) |
|---|---|---|
| CCC(Cl)(CO)/C(=C/CN1OS1)C(N)=S | -237 ± 4 | 100 ± 4 |

Start: BrC1N=NCN1.C1=NSCS1

| product | reaction energy (kJ/mol) | barrier (kJ/mol) |
|---|---|---|
| Br.C1=NSCS1.c1nc[nH]n1 | -88 ± 3 | 139 ± 3 |

Start: CC(C)=C1COCCN1

| product | reaction energy (kJ/mol) | barrier (kJ/mol) |
|---|---|---|
| C=C(NCC=O)C(C)C | -13 ± 3 | 260 ± 3 |
| CC(C)=C1CO[CH-]C[NH2+]1 | 317 ± 3 | 330 ± 3 |
| C=C(C)C(=C)NCCO | 22 ± 3 | 367 ± 9 |

Start: CCN/C(C)=C(\C)C1CS1

| product | reaction energy (kJ/mol) | barrier (kJ/mol) |
|---|---|---|
| CCN/C(C)=C(\C)CC=S | 7 ± 3 | 188 ± 3 |
| C=C.CC(=N)[C@@H](C)[C@H]1CS1 | 63 ± 3 | 229 ± 3 |
| C=C(NCC)/C(C)=C/SC | -5 ± 3 | 286 ± 3 |
| C=C([NH2+]CC)/C(C)=C\C[S-] | 203 ± 3 | 292 ± 3 |

Start: COOC1C=C(C)C1

| product | reaction energy (kJ/mol) | barrier (kJ/mol) |
|---|---|---|
| C=C(C)/C=C/OOC | -39 ± 1 | 123 ± 1 |
| C=C(C)C(C=O)OC | -286 ± 1 | 168 ± 8 |
| CC1=CC(=O)C1.CO | -235 ± 1 | 169 ± 8 |

Start: NC#CC1=CCCO1

| product | reaction energy (kJ/mol) | barrier (kJ/mol) |
|---|---|---|
| N=C=C=C1CCCO1 | -16 ± 2 | 249 ± 2 |
| N=C=C=C=CCCO | 80 ± 3 | 263 ± 2 |
| N=C=CC1=CCCO1 | -59 ± 2 | 301 ± 2 |

Start: C=C(C)OC=N.CCCCC=N

| product | reaction energy (kJ/mol) | barrier (kJ/mol) |
|---|---|---|
| CCC(CC=N)C(C)(C)OC=N | -96 ± 4 | 402 ± 4 |